Calculated reaction energies (electronic energies, gas phase; products apart; closed-shell steps only; ±0.6 kcal/mol)

# O=C(O)CCC(=O)CBr
* O=C1CCC(O)(CBr)O1, energy change -0.8 kcal/mol
* OC1(O)CC/C(=C\Br)O1, energy change 19.4 kcal/mol
* O=C(O)CC/C(O)=C\Br, energy change 10.4 kcal/mol  ([1,3] hydrogen shift)
* O=C(CBr)CC=C(O)O, energy change 24.2 kcal/mol  ([1,3] hydrogen shift)
* CCC(=O)CBr.O=C=O, energy change -3.1 kcal/mol  (loss of carbon dioxide)
* O=C(O)CCCC(=O)Br, energy change -6.1 kcal/mol
* CBr.O=C1CCC(=O)O1, energy change 5.9 kcal/mol  (loss of bromomethane)
* O.O=C=CCC(=O)CBr, energy change 41.2 kcal/mol  (loss of water)

---

# CC(=O)CC(=O)Cc1ccc(N)cc1
* C[C@]12CC(=O)CC3=C[C@H]1C(N)=C[C@@H]3O2, energy change 51.1 kcal/mol
* CC(=O)CC(=O)CC1=CCC(=N)C=C1, energy change 27.7 kcal/mol